Isomers by computed energy, kJ/mol (gas phase, no zero-point energy; best shapes found; ±3 kJ/mol)

| isomer | energy |
|---|---|
| COC(=O)/C=C/CC(C=S)B(O)O | 0 |
| C=CC(/[S+]=C/C=[B-](O)O)C(=O)OC | 1 |
| C=C[C@H](SC[C@@H]1OB1O)C(=O)OC | 153 |

| isomer | energy |
|---|---|
| CN(COC(F)(F)F)C1=CCCC1 | 0 |
| CN(COC(F)(F)F)C1CC=CC1 | 22 |
| C=CC/C=C/N(C)COC(F)(F)F | 83 |
| C=C/C=C/CN(C)COC(F)(F)F | 94 |

| isomer | energy |
|---|---|
| CC1=C(C)C(=O)CS1 | 0 |
| C/C(C=O)=C(\C)C=S | 123 |
| CC(=C=O)C1(C)CS1 | 133 |
| CC(=S)CC(C)=C=O | 135 |
| C=C(CS)C(C)=C=O | 138 |
| CC(=C=O)C(C)C=S | 149 |

| isomer | energy |
|---|---|
| CO[C@H]1[C@@H](S)CCN1C | 0 |
| COCCN(C)/C=C/S | 69 |
| COCCN(C)C1CS1 | 72 |
| COCCN(C)CC=S | 100 |

| isomer | energy |
|---|---|
| C=NC/C=C(\S)N=C | 0 |
| CN1CC1C1=NCS1 | 21 |
| C=NC(=S)C1CN1C | 25 |
| C=NCC1C(=S)N1C | 49 |
| C=N/C(S)=C1/CN1C | 96 |
| C/N=C1/SC12CN2C | 99 |

| isomer | energy |
|---|---|
| C=C1C(=O)N(C)C(C)N1C | 0 |
| C#CC(=O)N(C)C(C)NC | 167 |
| C=C=C([O-])[N+](=C)C(C)NC | 316 |

| isomer | energy |
|---|---|
| CCCN(C)/C=C/C(C)=O | 0 |
| CCCN(C)/C=C/CC=O | 62 |
| CN1CCC[C@H]([C@@H]2CO2)C1 | 82 |
| CCCN(C)/C=C/C1CO1 | 150 |

| isomer | energy |
|---|---|
| CN1CCCC1O | 0 |
| CC1OCCN1C | 38 |
| CN1CCOCC1 | 46 |
| CCN(C)CC=O | 58 |
| C=CN(C)CCO | 79 |

| isomer | energy |
|---|---|
| C/C=N/C1(C)ON=C(C)O1 | 0 |
| C/C=N/C1COC(C)=NO1 | 58 |
| C=C(/N=C/C)O/N=C(/C)O | 71 |

| isomer | energy |
|---|---|
| C=N[C@]1(C)CC[C@H](O)C1=N | 0 |
| C=NC(C)(C#N)CCCO | 12 |
| C=N[C@]1(C)CC[C@@H]2O[C@@]21N | 42 |
| C=NC(C)(CC)C(=N)C=O | 50 |
| C=CC(C)(N=C)/C(N)=C\O | 121 |